Loss of hydrogen chloride, calculated (electronic energies, gas phase; products apart; closed-shell steps only; machine-learned potential, ±0.7 kcal/mol)

reaction energy in kcal/mol
C/C=C(Br)\C(Cl)=N\C>>C=CC(Br)=C=NC.Cl  28
CO[C@H](OC(C)=C=N)[C@H](C)Cl>>C=CC(OC)OC(C)=C=N.Cl  22
CCS[C@]1(Cl)C[C@@H](C)NO1>>CCSC1=CC(C)NO1.Cl  18
OC1(CC#CC(F)(F)Cl)NO1>>Cl.OC1(C=C=C=C(F)F)NO1  30
S=C1C=C(Cl)CCC1>>Cl.S=C1C=C=CCC1  62
O=C(Cl)NC(=O)O/C=C/S>>Cl.O=C=NC(=O)O/C=C/S  13